Loss of ammonia: 6 computed examples (gas phase, electronic energies; products apart; closed-shell steps only; ±3 kJ/mol)

(reaction energy, barrier; kJ/mol)
CC(=O)/C(C)=C(\C)C(N)O>>CC(=O)/C(C)=C(\C)C=O.N  30  171
COCC(=O)OC(C)CCN>>C=CC(C)OC(=O)COC.N  64  303
C[C@H](N)[C@](C)(O)F>>C=CC(C)(O)F.N  94  315
CNCCC(N)N>>CNC/C=C/N.N  57  317
C[C@]1(N)COCC[C@@H]1NN>>CC1(N)COCCC1=N.N  -64  321
CC(=O)OC(C)CC(N)=O>>CC(=O)OC(C)C=C=O.N  165  329